Easiest reactions found, calculated (electronic energies, gas phase; from a machine-learned potential)

C=N[C@H]1CC(=S)[C@@]1(C)N

| product | reaction energy (kcal/mol) | barrier (kcal/mol) | kind |
|---|---|---|---|
| C/N=C/CC(=S)C(C)=N | -7.9 ± 0.6 | 43.8 ± 0.6 |  |
| C[C@]12[NH2+]CN[C@H]1C=C2[S-] | 12.1 ± 0.6 | 53.5 ± 0.6 |  |
| C[C@]12NCN[C@H]1CC2=S | -5.9 ± 0.6 | 57.5 ± 0.6 |  |

C#CC(=C)C#CO

| product | reaction energy (kcal/mol) | barrier (kcal/mol) | kind |
|---|---|---|---|
| C=C1C(=C)C1=C=O | -12.4 ± 0.3 | 36.7 ± 0.3 |  |
| C#CC(C)=C=C=O | -19.2 ± 0.3 | 60.2 ± 0.3 | [1,5] hydrogen shift |
| C#CC(=C)C=C=O | -32.9 ± 0.3 | 60.2 ± 0.3 |  |